Lowest calculated barriers found (electronic energies, gas phase; relative to separate molecules; products apart, ions in contact; closed-shell steps only)

COOc1cccc(CC(=O)OC)c1
- C=O.COC(=O)CC1=CC=CC(=O)C1: barrier 21 ± 1 kcal/mol, reaction energy -30 ± 1 kcal/mol
- C=O.COOc1cccc(C[C]O)c1: barrier 107 ± 1 kcal/mol, reaction energy 87 ± 1 kcal/mol

COC(SC(=O)O)=C(C)C
- COC(=S)C(C)C.O=C=O: barrier 23 ± 1 kcal/mol, reaction energy -22 ± 1 kcal/mol
- COC(O)=C(C)C.O=C=S: barrier 70 ± 1 kcal/mol, reaction energy 3 ± 1 kcal/mol
- COC1=C(C)CC(O)(O)S1: barrier 89 ± 1 kcal/mol, reaction energy 8 ± 1 kcal/mol

CC1C=C(F)C(=O)CO1
- C=C/C=C(/F)C(=O)CO: barrier 72 ± 1 kcal/mol, reaction energy 9 ± 1 kcal/mol
- C/C=C/C(F)C(=O)C=O: barrier 81 ± 1 kcal/mol, reaction energy 10 ± 1 kcal/mol
- CC1=CC(F)=C(O)CO1: barrier 82 ± 1 kcal/mol, reaction energy 4 ± 1 kcal/mol
- CC1C#CC(=O)CO1.F: barrier 91 ± 1 kcal/mol, reaction energy 59 ± 1 kcal/mol

NC1=CCNN1.NN(S)C#CO
- NC1=[NH+]NCC1.NN(S)C#C[O-]: barrier -3 ± 1 kcal/mol, reaction energy -22 ± 1 kcal/mol
- N=C1CCNN1.NN(S)C#CO: barrier 12 ± 1 kcal/mol, reaction energy -8 ± 1 kcal/mol

CON1CNC(=O)CC1N
- CON1CN=C(O)CC1N: barrier 43 ± 1 kcal/mol, reaction energy 7 ± 1 kcal/mol
- CO.NC1=NCNC(=O)C1: barrier 59 ± 1 kcal/mol, reaction energy -30 ± 1 kcal/mol
- C=O.NC1CC(=O)NCN1: barrier 61 ± 2 kcal/mol, reaction energy -18 ± 1 kcal/mol
- CO.NC1CC(=O)NC=N1: barrier 68 ± 1 kcal/mol, reaction energy -25 ± 1 kcal/mol
- CON1CNC(O)=CC1N: barrier 71 ± 1 kcal/mol, reaction energy 24 ± 1 kcal/mol
- CONCNC(=O)CC=N: barrier 71 ± 1 kcal/mol, reaction energy 13 ± 1 kcal/mol
- C=[NH+]C(=O)CC(N)[N-]OC: barrier 73 ± 2 kcal/mol, reaction energy 58 ± 2 kcal/mol

CSCc1cccc(O)c1
- C=C1C=C(O)C=CC1.C=S: barrier 62 ± 1 kcal/mol, reaction energy 57 ± 1 kcal/mol
- CSCC1=CC(=O)CC=C1: barrier 72 ± 1 kcal/mol, reaction energy 17 ± 1 kcal/mol
- CSCC1=CC=CC(=O)C1: barrier 73 ± 1 kcal/mol, reaction energy 17 ± 1 kcal/mol